[R]C=CCCl with acetylium (halogen transfer): computed barriers for 5 substituents R (electronic energies, gas phase; relative to the pair in contact; products in contact; lowest routes found; ±0.6 kcal/mol)

R = aminomethyl: CC#[O+].NC/C=C/CCl → CC(=O)Cl.[CH2+]/C=C/CN

R,barrier / kcal/mol,reaction energy / kcal/mol
aminomethyl,4.3,0.6
methylthio,4.6,-18.1
2-hydroxyethyl,7.3,-0.2
trimethylsilyl,7.5,5.5
chloro,7.8,7.2